Calculated reactions (gas phase, no zero-point energy; closed-shell steps only; ±3 kJ/mol)

product, barrier (kJ/mol)

# C=COC/C([SiH3])=C\N
C=C([SiH3])C(N)CC=O	150  ([3,3] sigmatropic shift)

# C=CCCNC(=O)C(C)N
CC(N)C1=NCCCCO1	279
C=CCCN/C(O)=C(/C)N	291  ([1,3] hydrogen shift)
C=CCCN=C=O.CCN	373
C=CC.C=NC(=O)C(C)N	427  (loss of propene)